Easiest reactions found, calculated (electronic energies, gas phase; machine-learned potential, ±0.6 kcal/mol)

**C=CC(Cl)(Cl)C(F)=C=O**
- O=C1C[C@H]2C(Cl)(Cl)[C@@]12F: barrier 17 kcal/mol, reaction energy -4 kcal/mol
- C=C/C(Cl)=C(/F)C(=O)Cl: barrier 25 kcal/mol, reaction energy -28 kcal/mol
- C=C1C(Cl)(Cl)C1(F)C=O: barrier 62 kcal/mol, reaction energy 11 kcal/mol
- FC#COCC=C(Cl)Cl: barrier 65 kcal/mol, reaction energy 45 kcal/mol